Calculated reaction energies (gas phase, electronic energies; relative to separate molecules; products apart, ions in contact; closed-shell steps only; from a machine-learned potential)

C(=[O:3])=[C:4]1CNN1.N/C([OH:1])=[CH:2]\P → NC(=[O:1])[C@H:2](P)[C@:4]1([C][OH:3])CNN1 (addition): broken O1-H5; formed C2-C4, H5-O3; ΔE -9.5 ± 0.8 kcal/mol

N/[C:1](O)=[CH:2]\P.O=[C:3]=C1NN[CH2:4]1 → N[C:1](O)([CH2:2]P)[C:3](=O)C1=[CH:4]NN1 (addition): broken C4-H5; formed C1-C3, C2-H5; ΔE -37.1 ± 0.8 kcal/mol

N/[C:1](O)=C\[PH2:2].O=[C:3]=[C:4]1CNN1 → N[C@@:1](O)(C=[PH:2])[C:3](=O)[C@H:4]1CNN1 (addition): broken P2-H5; formed C1-C3, H5-C4; ΔE -32.6 ± 0.8 kcal/mol

O/C([NH2:1])=[CH:2]/P.O=[C:3]=[C:4]1CNN1 → O=[CH:3][C@:4]1([C@H:2](P)C(O)=[NH:1])CNN1 (addition): broken N1-H5; formed C2-C4, H5-C3; ΔE -42.8 ± 0.8 kcal/mol

O/C(=C/P)[NH2:1].O=[C:2]=C1CNN1 → O/C(=C/P)[NH-:1].O=[CH:2]C1=[NH+]NC1 (hydrogen transfer between molecules): broken N1-H3; formed H3-C2; ΔE 18.9 ± 2.2 kcal/mol


CC1CC/C1=[C:1](\[OH:2])[Br:3] → CC1CCC1=[C:1]=[O:2].[BrH:3] (loss of hydrogen bromide): broken C1-Br3, O2-H4; formed Br3-H4; ΔE 13.5 ± 0.6 kcal/mol

CC1CC/[C:1]1=C(/Br)[OH:2] → C[C@H]1CC[C@H:1]1C(Br)=[O:2] (rearrangement): broken O2-H3; formed C1-H3; ΔE -21.1 ± 0.6 kcal/mol


CC[C:1]1([CH3:2])C[C:4](=S)[CH2:3]1 → CC[C:1](C[C:4](=S)[CH3:2])=[CH2:3] (rearrangement): broken C1-C2, C3-C4; formed C2-C4; ΔE -3.0 ± 0.6 kcal/mol

CCC1(C)CC(=[S:2])[CH2:1]1 → CCC1(C)CC([SH:2])=[CH:1]1 (rearrangement): broken C1-H3; formed S2-H3; ΔE 6.4 ± 0.6 kcal/mol


C=C(C(C)F)[SH:1].CC1=N[C:2]CO1 → C=C([C@@H](C)F)[S:1][C@H:2]1COC(C)=N1 (addition): broken S1-H3; formed S1-C2, H3-C2; ΔE -72.4 ± 0.8 kcal/mol

C=C(C(C)F)[SH:1].CC1=N[C:2]CO1 → C=C([C@@H](C)F)[S:1][C@@H:2]1COC(C)=N1 (addition): broken S1-H3; formed S1-C2, H3-C2; ΔE -71.8 ± 0.8 kcal/mol

C=C(S)[CH:1](C)F.CC1=N[C:2]CO1 → C=C(S)[C@@:1](C)(F)[C@H:2]1COC(C)=N1 (addition): broken C1-H3; formed C1-C2, H3-C2; ΔE -77.3 ± 0.8 kcal/mol


F[C@]1(C#CBr)[C@H]2[N:2]([O:1]1)[S:3]2 → FC1(C#CBr)C2[N:2]=[S:3]2[O:1]1 ([1,2] shift of a group): broken O1-N2; formed O1-S3; ΔE -7.5 ± 0.7 kcal/mol

F[C@]1(C#CBr)[C@@H]2S[N:2]2[O:1]1 → F[C@](C#CBr)([C@@H]1[S+]=[N:2]1)[O-:1] (ring opening): broken O1-N2; ΔE 21.4 ± 2.1 kcal/mol

F[C@@:1]1(C#CBr)[O:2][N:3]2[S:4][C@@H:5]12 → F[C:1](C#CBr)=[O:2].[N+:3]([S-:4])#[CH:5] (fragmentation): broken C1-C5, O2-N3, S4-C5; ΔE -37.5 ± 0.7 kcal/mol

F[C@:1]1(C#[C:2]Br)[C@@H]2SN2[O:3]1 → F[C:1]1=C=[C:2](Br)[O:3]N2SC21 ([1,3] shift of a group): broken C1-O3; formed C2-O3; ΔE 0.3 ± 0.6 kcal/mol


CC1=C(C(C)C)N[BH:1][NH:2]1 → CC1=[N:2][BH2-:1][NH+]=C1C(C)C ([1,2] hydrogen shift): broken N2-H3; formed B1-H3; ΔE 39.2 ± 0.6 kcal/mol

CC(C)C1=[C:1](C)[NH:2]BN1 → CC(C)C1=[NH+][BH-]=[N:2][CH:1]1C ([1,2] hydrogen shift): broken N2-H3; formed C1-H3; ΔE 42.3 ± 0.6 kcal/mol

CC(C)C1=C([CH3:1])[NH:2]BN1 → CC(C)[C-]1NB[NH2+:2]C1=[CH2:1] ([1,3] hydrogen shift): broken C1-H3; formed N2-H3; ΔE 77.4 ± 0.6 kcal/mol

CC1=[C:1]([CH:2](C)C)[NH:3]BN1 → CC(NB[NH2:3])=[C:1]=[C:2](C)C (rearrangement): broken C1-N3, C2-H4; formed N3-H4; ΔE 28.9 ± 0.6 kcal/mol

CC1=[C:1]([CH:2](C)[CH3:3])NBN1 → CC1=[CH:1]NBN1.C[CH:2]=[CH2:3] (loss of propene): broken C1-C2, C3-H4; formed C1-H4; ΔE 25.3 ± 0.6 kcal/mol